Computed reactions, easiest found (electronic energies, gas phase; relative to separate molecules; ±0.04 eV)

# C=C(NC)ON.CSSN(C)O
1. CNC(C)(ON)ON(C)SSC; barrier 0.67 eV; energy change -1.01 eV